Loss of water, calculated (electronic energies, gas phase; products apart; closed-shell steps only)

reaction energy, barrier in kcal/mol
CCN1CC1(NC)N(O)S>>CCN1CC1(N=S)NC.O  -9.4 ± 2.1  35.0 ± 0.7
C=C1O[C@](O)(S)[C@H]1O>>C=C1OC(=S)C1O.O  +10.5 ± 0.6  43.5 ± 0.6
CC1(C(O)O)CO1>>CC1(C=O)CO1.O  +9.2 ± 0.3  45.6 ± 0.3
CNC#C/C(C)=N/C(O)O>>CNC#C/C(C)=N/C=O.O  +5.5 ± 0.7  47.5 ± 0.7
CCOC(=C=S)C(N)(O)CC>>CCOC(=C=S)C(=N)CC.O  +12.3 ± 0.8  48.0 ± 0.8
O=CC(=S)CNO>>N=CC(=S)C=O.O  -23.8 ± 0.5  50.0 ± 0.5
CC/C(C)=C(/O)CC(C)(N)O>>CC/C(C)=C(/O)CC(C)=N.O  +13.5 ± 0.8  51.6 ± 0.8
C=C[C@]1(C)N[C@H](C)N[C@H]1O>>C=C[C@@]1(C)C=N[C@@H](C)N1.O  +9.6 ± 0.7  52.8 ± 0.7
CC#CC(N)(O)S>>CC#CC(=N)S.O  +5.4 ± 0.5  53.0 ± 0.5
CC(C)(Br)C(N)O>>CC(C)(Br)C=N.O  +15.5 ± 0.5  58.3 ± 0.5
CC[C@H](C)[C@H](NO)SC>>CCC(C)C(=N)SC.O  -33.1 ± 0.6  60.2 ± 0.6
CC(C)C1CN1O>>CC(C)C1C=N1.O  -9.9 ± 0.5  63.0 ± 2.1
CO[C@]1(C)CN[C@@]1(O)Br>>COC1(C)CN=C1Br.O  +16.6 ± 0.6  64.4 ± 0.6
CC(C)(O)/C(O)=N\S>>C=C(C)/C(O)=N\S.O  +12.6 ± 0.6  70.0 ± 0.6
CNC(CN)CCO>>C=CC(CN)NC.O  +11.6 ± 0.6  72.1 ± 0.6
CCN[C@H](O)[C@@H](Br)CO>>C=C(Br)C(O)NCC.O  +14.2 ± 0.6  73.0 ± 0.6
C=C(C)/C(=C/Cl)CCO>>C=C/C(=C\Cl)C(=C)C.O  +11.6 ± 0.6  74.3 ± 0.6
OCC1COCOO1>>C=C1COCOO1.O  +12.1 ± 0.3  75.1 ± 0.3
C[C@H](CO)CN[C@H](C)F>>C=C(C)CNC(C)F.O  +11.2 ± 0.6  76.5 ± 0.6
C[SiH2]OC(C)CO>>C=C(C)O[SiH2]C.O  +8.1 ± 0.5  76.8 ± 0.5
CCC(O)(Br)CS>>C/C=C(\Br)CS.O  +19.6 ± 0.5  80.0 ± 0.5
OC1(F)CCNC1>>FC1=CNCC1.O  +23.4 ± 0.5  80.3 ± 0.5
C/C(=C/CO)N(C)C>>C=C=C(C)N(C)C.O  +20.4 ± 0.6  80.5 ± 0.6